Addition: 25 computed examples (gas phase, electronic energies; relative to separate molecules; closed-shell steps only)

barrier, reaction energy in kJ/mol
C=CC=C.CC#C/C=C/C | C=CC(=C)C(C)C=C=CC | 247 ± 2 | -81 ± 2
C=C[C@@H]1C[C@H]1Br.S=C[C@@]12C[C@@H]1S2 | S[C@@H](C/C=C1/C[C@H]1Br)[C@@]12C[C@@H]1S2 | 108 ± 4 | -49 ± 4
C=C/C=C/C(F)(F)F.O=CO | C=CCC(OC=O)C(F)(F)F | 182 ± 3 | -44 ± 3
BC.C=CC=C | C=CC(C)BC | -12 ± 2 | -128 ± 2
C=C/C=C/c1cccs1.CBC | CB(C)CC/C=C/c1cccs1 | 23 ± 4 | -119 ± 4
C=C/C=C/O.c1c[nH]cn1 | OC/C=C\Cn1ccnc1 | 248 ± 3 | -42 ± 3
C=C/C=C/CC#N.[SiH4] | N#CCC/C=C\C[SiH3] | 145 ± 2 | -118 ± 2
C=C/C=C/c1ccc(N)cc1.Cl | Nc1ccc(C/C=C\CCl)cc1 | 144 ± 4 | -41 ± 4
C#CC/C=C/C=C.P | C#CCC(P)CC=C | 217 ± 2 | -81 ± 2
C=CC.C=P(C)(C)C | C=CCP(C)(C)(C)C | 123 ± 2 | +14 ± 2
C=C/C=C\Cl.c1c[nH]cn1 | C=C/C=C(\Cl)C1N=CCN1 | 219 ± 3 | +10 ± 3
BC.C/C=C/C1CCC1 | CBC(C)CC1CCC1 | -26 ± 3 | -123 ± 3
C/C=C/C(C)=O.c1c[nH]cn1 | C=C[C@@H](C(C)=O)[C@@H]1CNC=N1 | 192 ± 4 | +8 ± 3
C=C(C)CC#N.O=CO | C/C(=C/C#N)CC(O)O | 157 ± 3 | -21 ± 3
C=CC/C=C/C.CN(C)C | C=CCCC(C)CN(C)C | 260 ± 9 | -93 ± 3
C=C/C=C/c1ccc(C#N)cc1.N | C=CC(N)Cc1ccc(C#N)cc1 | 224 ± 4 | -38 ± 4
C=C/C=C\Cl.Cl | C=CC(Cl)CCl | 176 ± 2 | -61 ± 2
C=C(C)N.O | CC(C)(N)O | 173 ± 1 | -65 ± 1
BC.C=C/C=C\C#CC | CBC(C)/C=C\C#CC | -13 ± 3 | -136 ± 3
C#[N+][O-].C=C(C)B(O)O | C=C(C)B(O)O/C=N\O | 129 ± 3 | -104 ± 3
C=C/C=C/F.F | FC/C=C\CF | 241 ± 2 | -24 ± 2
C=C/C=C/C#CC.CO | CC#CC/C=C/COC | 298 ± 2 | -37 ± 2
C/C=C\[SiH3].c1ccncc1 | C[C@@H](C=[SiH2])[C@@H]1CC=CC=N1 | 256 ± 3 | +110 ± 3
C=C(C)/C=C/C.C=CO | C=C(C)CC(C)CC=O | 132 ± 2 | -113 ± 2
BO.C/C=C/c1ccc(C#N)cc1 | C/C=C/C1=CCC(C#N)=CC1BO | 187 ± 4 | 0 ± 4